Lowest calculated barriers found (electronic energies, gas phase; reactants and products apart; closed-shell steps only)

From CC(C)N(C)C(C)CO

| product | reaction energy (kcal/mol) | barrier (kcal/mol) | kind |
|---|---|---|---|
| C[C@@H]1CC[C@@H](C)N1C.O | -6.7 ± 0.6 | 103.5 ± 0.6 | loss of water |

* * *

From C#CCC(O)O.C/C=C(\Cl)CN

| product | reaction energy (kcal/mol) | barrier (kcal/mol) | kind |
|---|---|---|---|
| C=CC(Cl)(/C=C/CC(O)O)CN | -35.0 ± 0.8 | 36.2 ± 0.8 | addition |
| CCC(Cl)(C=C=CC(O)O)CN | -25.4 ± 0.8 | 37.4 ± 0.8 | addition |
| C#CC[C@@H](O)O[C@@](Cl)(CC)CN | -15.6 ± 0.8 | 57.9 ± 0.8 | addition |

* * *

From NSC1CC1.O=C(F)NO

| product | reaction energy (kcal/mol) | barrier (kcal/mol) | kind |
|---|---|---|---|
| F.O=C(NO)NSC1CC1 | -9.0 ± 0.7 | 29.9 ± 0.7 |  |
| F.NS[C@@H]1C[C@@H]1C(=O)NO | -4.8 ± 0.7 | 77.0 ± 0.7 |  |

* * *

From C=CCC(O)(CC)CC

| product | reaction energy (kcal/mol) | barrier (kcal/mol) | kind |
|---|---|---|---|
| C=CC.CCC(=O)CC | 9.1 ± 0.4 | 44.9 ± 0.4 | loss of propene |
| C=CC=C(CC)CC.O | 11.1 ± 0.4 | 68.8 ± 0.4 | loss of water |
| C=CC/C(=C\C)CC.O | 15.2 ± 0.4 | 72.5 ± 0.4 | loss of water |
| C=CCC(=O)CC.CC | 10.3 ± 0.4 | 88.5 ± 0.4 | loss of ethane |
| CC[C@@]1(O)CC[C@@H](C)C1 | -16.1 ± 0.4 | 94.6 ± 0.4 |  |

* * *

From C/C(C=S)=C/N.NC#CC(=O)S

| product | reaction energy (kcal/mol) | barrier (kcal/mol) | kind |
|---|---|---|---|
| C[C@@]1(C=S)C(N)=C=C(S)O[C@@H]1N | 3.6 ± 0.8 | 27.8 ± 0.9 | [4+2] cycloaddition |

* * *

From CC(F)(C#N)P(F)Cl

| product | reaction energy (kcal/mol) | barrier (kcal/mol) | kind |
|---|---|---|---|
| CC(Cl)(C#N)P(F)F | -13.0 ± 0.6 | 42.5 ± 0.6 |  |
| CC(F)=C=NP(F)Cl | 17.0 ± 0.6 | 50.9 ± 0.6 | [1,3] shift of a group |
| C=C(C#N)P(F)Cl.F | 7.6 ± 0.6 | 61.6 ± 0.6 | loss of hydrogen fluoride |
| CC(F)(F)P(Cl)C#N | 16.5 ± 0.6 | 69.8 ± 0.6 |  |
| CC1(P(F)Cl)N=C1F | 34.4 ± 0.6 | 79.0 ± 2.1 |  |
| CC1(F)C2(Cl)N=P12F | 18.4 ± 0.6 | 88.5 ± 0.6 |  |

* * *

From COC1=CC1(C)C(Cl)=C=O

| product | reaction energy (kcal/mol) | barrier (kcal/mol) | kind |
|---|---|---|---|
| COC1=CC(=O)C(Cl)=C1C | -67.1 ± 0.7 | 21.7 ± 0.7 | [1,3] shift of a group |
| COC1(OC#CCl)C=C1C | 32.6 ± 0.7 | 48.7 ± 0.7 | [3,3] sigmatropic shift |
| C=C1C=C1OC.OC#CCl | 61.6 ± 0.7 | 60.2 ± 0.7 |  |
| C=C(OC)C(=C)C(Cl)=C=O | -34.1 ± 0.7 | 70.4 ± 0.7 |  |

* * *

From N=C(N)CC(=O)O

| product | reaction energy (kcal/mol) | barrier (kcal/mol) | kind |
|---|---|---|---|
| C=C(N)N.O=C=O | 3.7 ± 0.5 | 29.4 ± 0.5 | loss of carbon dioxide |
| C=C(O)O.N=C=N | 48.0 ± 0.5 | 59.2 ± 0.5 |  |
| N=C1CC(O)(O)N1 | 28.7 ± 0.5 | 70.2 ± 0.5 |  |
| NC1=NC(O)(O)C1 | 28.1 ± 0.5 | 73.7 ± 0.5 |  |